Computed reactant, transition state and product (gas phase, no zero-point energy; ±0.6 kcal/mol)

C=C1CNN([SiH3])C1(C)C → C=C1[CH-]N[NH+]([SiH3])C1(C)C (hydrogen shift)

Start (Å)
C 0.8 2.1 -1.3
C 0.7 1.2 -0.4
C 1.7 1.0 0.8
N 1.5 -0.4 1.2
N 0.1 -0.6 1.0
Si -0.5 -2.0 1.7
C -0.3 0.1 -0.3
C -1.7 0.6 -0.2
C -0.2 -0.9 -1.5
H 0.0 2.2 -2.1
H 1.6 2.9 -1.3
H 1.4 1.6 1.6
H 2.7 1.2 0.5
H 2.0 -1.0 0.5
H -2.0 -2.1 1.4
H -0.4 -1.9 3.2
H 0.1 -3.2 1.3
H -2.4 -0.2 -0.0
H -1.8 1.3 0.7
H -2.0 1.2 -1.1
H -0.4 -0.3 -2.4
H 0.8 -1.3 -1.6
H -0.9 -1.7 -1.4

Saddle point (Å), 68.8 kcal/mol above the start
C 0.9 2.1 -1.4
C 0.8 1.2 -0.4
C 1.7 1.0 0.7
N 1.6 -0.4 1.0
N 0.2 -0.5 1.0
Si -0.5 -1.9 1.8
C -0.3 0.2 -0.3
C -1.6 0.8 -0.2
C -0.2 -0.9 -1.4
H 0.1 2.2 -2.1
H 1.7 2.8 -1.5
H 0.3 0.6 1.5
H 2.7 1.5 0.8
H 1.9 -1.0 0.3
H -1.9 -2.0 1.5
H -0.3 -1.8 3.2
H 0.2 -3.1 1.2
H -2.4 -0.0 0.0
H -1.6 1.5 0.7
H -1.9 1.3 -1.1
H -0.4 -0.4 -2.4
H 0.8 -1.4 -1.5
H -1.0 -1.6 -1.3

Product (Å), 62.4 kcal/mol from the start
C 0.8 2.1 -1.5
C 0.9 1.2 -0.5
C 1.8 0.9 0.5
N 1.6 -0.4 1.1
N 0.1 -0.4 1.1
Si -0.5 -2.0 1.6
C -0.2 0.2 -0.3
C -1.6 0.8 -0.2
C -0.2 -0.9 -1.3
H -0.1 2.3 -2.0
H 1.7 2.8 -1.7
H -0.1 0.4 1.7
H 2.8 1.4 0.7
H 1.8 -1.1 0.5
H -1.9 -2.1 1.2
H -0.3 -2.0 3.1
H 0.4 -3.0 1.0
H -2.4 0.1 0.1
H -1.6 1.6 0.6
H -1.9 1.3 -1.1
H -0.3 -0.4 -2.3
H 0.8 -1.4 -1.4
H -1.0 -1.6 -1.2

Changing bonds at start, saddle and product (Å; atoms numbered as listed): C3-H12 1.09, 1.66, 2.34; N5-H12 2.65, 1.19, 1.03


COC(=O)NC(C)O → CC=O.COC(=N)O (loss of acetaldehyde)

Start (Å)
C -1.9 2.0 1.6
O -0.6 1.6 1.2
C -0.7 0.4 0.5
O -1.7 -0.2 0.3
N 0.6 -0.0 0.2
C 0.7 -1.1 -0.7
C 2.1 -1.4 -1.0
O 0.1 -0.9 -2.0
H -1.7 3.0 2.2
H -2.4 1.3 2.2
H -2.5 2.3 0.7
H 1.3 0.7 0.2
H 0.2 -2.0 -0.3
H 2.6 -0.5 -1.5
H 2.7 -1.6 -0.1
H 2.2 -2.2 -1.7
H -0.9 -0.8 -1.8

Saddle point (Å), 33.6 kcal/mol above the start
C -2.0 2.0 1.5
O -0.7 1.5 1.5
C -0.5 0.5 0.6
O -1.5 0.1 -0.1
N 0.7 -0.1 0.5
C 0.7 -1.5 -0.9
C 2.1 -1.3 -1.4
O -0.3 -1.2 -1.6
H -1.9 2.8 2.3
H -2.7 1.3 1.9
H -2.3 2.5 0.6
H 1.4 0.3 1.0
H 0.6 -2.2 -0.1
H 2.2 -0.3 -2.0
H 2.9 -1.3 -0.6
H 2.3 -2.1 -2.1
H -1.2 -0.6 -0.8

Product (Å), 24.4 kcal/mol from the start
C -2.4 1.8 2.1
O -1.1 1.2 2.3
C -0.5 0.6 1.3
O -1.2 0.7 0.2
N 0.7 0.1 1.3
C 1.2 -1.1 -1.6
C 2.1 -1.8 -2.6
O 0.2 -0.6 -1.8
H -2.7 2.2 3.1
H -3.1 1.0 1.8
H -2.4 2.5 1.3
H 1.1 0.2 2.3
H 1.6 -1.0 -0.5
H 1.6 -1.7 -3.5
H 3.1 -1.3 -2.6
H 2.3 -2.8 -2.2
H -0.7 0.2 -0.6

Bond lengths, start to saddle to product (Å; atoms in order): N5-C6 1.45, 1.93, 3.19; O8-H17 0.96, 1.43, 1.72; O4-H17 2.26, 1.05, 0.98


C/C=C(/CO)C(F)(C=O)ON → C/C=C1/CO[C@@H](O)[C@]1(F)ON

Start (Å)
C -2.6 0.1 0.7
C -1.5 1.0 0.1
C -0.3 0.7 -0.3
C 0.7 1.8 -0.8
O 1.7 1.9 0.1
C 0.2 -0.7 -0.3
F -0.7 -1.6 -0.6
C 0.8 -1.1 1.1
O 0.1 -1.6 2.0
O 1.3 -0.8 -1.2
N 1.9 -2.1 -1.0
H -2.1 -0.8 1.1
H -3.3 -0.1 0.0
H -3.0 0.6 1.6
H -1.8 2.1 0.1
H 0.1 2.7 -0.9
H 1.1 1.5 -1.7
H 1.4 2.2 1.0
H 1.8 -0.7 1.3
H 1.5 -2.7 -1.6
H 2.8 -1.9 -1.3

Saddle point (Å), 37.7 kcal/mol above the start
C -2.7 0.1 -0.6
C -1.6 1.0 -0.4
C -0.3 0.7 -0.1
C 0.7 1.8 -0.0
O 1.7 1.3 1.0
C 0.3 -0.6 0.1
F -0.6 -1.5 0.6
C 1.4 -0.3 1.2
O 0.9 -0.1 2.4
O 0.9 -1.0 -1.1
N 1.7 -2.2 -0.8
H -2.4 -1.0 -0.6
H -3.2 0.3 -1.6
H -3.5 0.2 0.2
H -1.9 2.1 -0.5
H 0.4 2.8 0.3
H 1.3 1.9 -1.0
H 1.2 1.1 2.0
H 2.3 -0.8 1.1
H 1.0 -3.0 -1.1
H 2.4 -2.1 -1.5

Product (Å), -8.2 kcal/mol from the start
C -2.5 -0.1 -1.2
C -1.5 1.0 -0.8
C -0.3 0.9 -0.2
C 0.6 1.9 0.2
O 1.8 1.2 0.6
C 0.2 -0.5 0.3
F -0.6 -1.2 1.0
C 1.4 0.0 1.1
O 0.9 0.2 2.4
O 0.7 -1.1 -0.9
N 1.4 -2.3 -0.4
H -2.1 -1.1 -1.0
H -2.7 -0.0 -2.3
H -3.4 0.1 -0.7
H -1.8 2.0 -1.1
H 0.3 2.5 1.0
H 0.9 2.6 -0.7
H 1.6 0.5 3.0
H 2.3 -0.7 1.1
H 0.7 -3.1 -0.5
H 2.0 -2.5 -1.2

Changing bonds at start, saddle and product (Å; atoms numbered as listed): O5-H18 0.96, 1.16, 2.53; O5-C8 3.30, 1.66, 1.40; O9-H18 4.18, 1.33, 0.96